Calculated relative energies of isomers, kcal/mol (gas phase, electronic energies; best shapes found; machine-learned potential, ±0.6 kcal/mol)

C=CCCOP(=O)(O)OP(=O)(O)O  0.0
C=CCCO[P+](O)(O)OP(=O)([O-])O  10.3
C=CCCOP(=O)([O-])O[P+](O)(O)O  10.4

COCC[PH](=O)C#N  0.0
COCCOPC#N  19.0
COCCOP1=CN=1  36.6
COCC1NC#[PH]O1  54.7
COCC[OH+]P=C=[N-]  60.4